[1,4] hydrogen shift: 6 computed examples (gas phase, electronic energies; closed-shell steps only; from a machine-learned potential)

(barrier; kJ/mol)
COC/C(O)=[O+]/CC#N → C[OH+]CC(=O)OCC#N: 29 ± 3
CCC1=C(NO)C1 → CCC1C/C1=[NH+]/[O-]: 170 ± 2
C=[O+]CCO → COCC=[OH+]: 140 ± 1
CC(=C=O)N=C=S → C=C(C#[O+])/N=C/[S-]: 261 ± 2
O=C1NCNC1=C=S → O=C1NC=[NH+]/C1=C/[S-]: 288 ± 2
CN(C#CN)CO → C[N+](/[C-]=C/N)=C\O: 196 ± 2